Loss of hydrogen chloride, calculated (gas phase, no zero-point energy; products apart; closed-shell steps only)

(barrier, reaction energy; kcal/mol)
- CCC(Cl)/C(C)=N/CO → CC/C=C(C)\N=C/O.Cl: 64 ± 1, 7 ± 1
- CCC(Cl)/C(C)=N/CO → C/C=C/C(C)=N/CO.Cl: 57 ± 1, 17 ± 1
- COC(C)(Cl)C=O → COC(C)=C=O.Cl: 53 ± 1, 30 ± 1
- CC(=C=CO)CCCl → C=CC(C)=C=CO.Cl: 63 ± 1, 17 ± 1
- C=CCC(C)(Cl)C(C)C → C=C/C=C(\C)C(C)C.Cl: 48 ± 1, 15 ± 1
- C=CC(Cl)(CC)N=O → C=C/C(=C\C)N=O.Cl: 56 ± 2, 14 ± 1
- CN/C(S)=C(/O)Cl → CNC(S)=C=O.Cl: 52 ± 1, 17 ± 1
- C/C(O)=C(\C)N(C)CCCl → C=CN(C)/C(C)=C(/C)O.Cl: 68 ± 1, 14 ± 1
- CCN(F)N(O)Cl → CCN(F)N=O.Cl: 12 ± 1, -12 ± 1
- CC(F)(Cl)ON → C=C(F)ON.Cl: 41 ± 1, 25 ± 1
- CC[C@@H](C)[C@H](Br)CCl → C[C@@H]1CCC[C@H]1Br.Cl: 79 ± 1, 4 ± 1
- CCC([SiH3])NNCl → CC/C([SiH3])=N/N.Cl: 58 ± 1, -15 ± 1
- C/C=C1/CC[C@@H](S)[C@@H]1Cl → C=CC1=CC(S)CC1.Cl: 43 ± 1, 15 ± 1
- CCC([SiH3])NNCl → CC/C([SiH3])=[NH+]/[NH-].Cl: 16 ± 1, 3 ± 1
- N/C=C(/O)C(Cl)(CF)CP → Cl.N=C/C(O)=C(/CF)CP: 15 ± 1, 4 ± 1